Computed reactions, easiest found (gas phase, no zero-point energy; reactants and products apart)

C1=NC2ON2C1.NPC(S)CO

| product | barrier (kJ/mol) | reaction energy (kJ/mol) |
|---|---|---|
| N[PH](=NC/C=N\C=O)C(S)CO | 140 ± 9 | -253 ± 4 |

BSCC(/C=C/F)CNC

| product | barrier (kJ/mol) | reaction energy (kJ/mol) |
|---|---|---|
| CNC[C@H]1CSB[C@@H]1CF | 191 ± 3 | -128 ± 3 |
| BSCC(=C)/C=C/F.CN | 271 ± 3 | 61 ± 3 |
| BSCC(C#C)CNC.F | 318 ± 3 | 102 ± 3 |

C/C=C1/C[SiH2]C(Br)N=C1C

| product | barrier (kJ/mol) | reaction energy (kJ/mol) |
|---|---|---|
| CC1=C(C(C)Br)C[SiH2]C=N1 | 145 ± 3 | 8 ± 3 |
| C/C=C1/C[SiH](Br)CN=C1C | 175 ± 3 | -155 ± 3 |
| CCC1=C(C)N=C(Br)[SiH2]C1 | 228 ± 3 | -5 ± 3 |
| C/C=C1/C[SiH2]C(Br)=[NH+][C-]1C | 288 ± 3 | 105 ± 3 |
| C=CC1=C(C)NC(Br)[SiH2]C1 | 348 ± 9 | 2 ± 3 |
| C.C=CC1=C=NC(Br)[SiH2]C1 | 390 ± 3 | 206 ± 3 |